Computed reactions, easiest found (gas phase, no zero-point energy; reactants and products apart; closed-shell steps only; machine-learned potential)

**N[C@@H]1CC[C@]1(F)Cl**
→ Cl.NC1CC=C1F: reaction energy 27.4 ± 0.5 kcal/mol; Ea = 57.8 ± 0.5 kcal/mol
→ NC(F)C1(Cl)CC1: reaction energy 2.4 ± 0.5 kcal/mol; Ea = 70.0 ± 0.6 kcal/mol
→ F.NC1=C(Cl)CC1: reaction energy 14.3 ± 0.5 kcal/mol; Ea = 70.3 ± 0.5 kcal/mol
→ F.NC1CC=C1Cl: reaction energy 21.2 ± 0.5 kcal/mol; Ea = 71.4 ± 0.5 kcal/mol
→ C=CC(F)(Cl)CN: reaction energy 1.2 ± 0.5 kcal/mol; Ea = 74.2 ± 0.5 kcal/mol
→ FC1(Cl)C=CC1.N: reaction energy 24.9 ± 0.5 kcal/mol; Ea = 74.5 ± 0.5 kcal/mol
→ N[C@@H]1C[C@H](Cl)[C@@H]1F: reaction energy 6.2 ± 0.5 kcal/mol; Ea = 79.5 ± 0.5 kcal/mol
→ N=CCCC(F)Cl: reaction energy -4.1 ± 0.5 kcal/mol; Ea = 90.3 ± 0.5 kcal/mol
→ CCC(F)(Cl)C=N: reaction energy -3.7 ± 0.5 kcal/mol; Ea = 95.0 ± 0.5 kcal/mol

* * *

**CC(C)(O)[C@@H](Cl)C[C@H](N)Cl**
→ CC(C)(O)C(Cl)CC=N.Cl: reaction energy 21.2 ± 0.7 kcal/mol; Ea = 33.2 ± 0.7 kcal/mol
→ CC(C)(O)/C=C/C(N)Cl.Cl: reaction energy 21.7 ± 0.7 kcal/mol; Ea = 58.8 ± 0.7 kcal/mol
→ C=C(C)[C@@H](Cl)C[C@H](N)Cl.O: reaction energy 21.4 ± 0.7 kcal/mol; Ea = 74.8 ± 0.7 kcal/mol
→ CC(C)=C(Cl)CC(N)Cl.O: reaction energy 14.3 ± 0.7 kcal/mol; Ea = 75.3 ± 0.7 kcal/mol
→ C.CC(=O)[C@@H](Cl)C[C@H](N)Cl: reaction energy 11.5 ± 0.7 kcal/mol; Ea = 92.5 ± 0.7 kcal/mol

* * *

**C=C/N=C1/CC=CN1C**
→ CC/C=N\C1=NC=CC1: reaction energy -8.5 ± 0.6 kcal/mol; Ea = 63.1 ± 0.7 kcal/mol

* * *

**O=C=N[C@@]12CCO[C@@H]1C2**
→ O=C1CC2OCCC2=N1: reaction energy -14.8 ± 0.6 kcal/mol; Ea = 55.3 ± 0.6 kcal/mol
→ C=C1OCC/C1=N/C=O: reaction energy -0.2 ± 0.6 kcal/mol; Ea = 64.9 ± 0.8 kcal/mol
→ C1=C2CCOC12.N#CO: reaction energy 79.2 ± 0.7 kcal/mol; Ea = 79.7 ± 0.6 kcal/mol
→ C=C[C@@]1(N=C=O)C[C@H]1O: reaction energy 6.7 ± 0.6 kcal/mol; Ea = 86.6 ± 0.6 kcal/mol

* * *

**N[C@@]1(Cl)C[C@@]1(F)N=O**
→ N=C(Cl)C/C(F)=N\O: reaction energy -36.3 ± 0.6 kcal/mol; Ea = 2.9 ± 0.6 kcal/mol
→ Cl.N=C1CC1(F)N=O: reaction energy 26.8 ± 0.6 kcal/mol; Ea = 47.5 ± 0.6 kcal/mol

* * *

**C[C@@H]1CP[C@](C)(C#N)C1**
→ C=C(C#N)CC(C)CP: reaction energy 21.2 ± 0.6 kcal/mol; Ea = 67.9 ± 0.7 kcal/mol
→ C[C@@H]1CP2C(=N)[C@]2(C)C1: reaction energy 24.0 ± 0.6 kcal/mol; Ea = 77.5 ± 0.7 kcal/mol
→ CC(=C=N)CC(C)C=P: reaction energy 46.2 ± 0.6 kcal/mol; Ea = 78.9 ± 0.6 kcal/mol
→ C[C@@]12C[C@@H](CP1)CC2=N: reaction energy 0.7 ± 0.6 kcal/mol; Ea = 95.2 ± 0.6 kcal/mol

* * *

**C=C1[C@@H]2O[C@@H]2[C@]1(Br)CF**
→ C=C1CC(=O)C1(Br)CF: reaction energy -29.8 ± 0.6 kcal/mol; Ea = 47.4 ± 2.1 kcal/mol

* * *

**CC(=O)N=C=CC=[N+](C)C**
→ CC(=[OH+])N=C=C=CN(C)C: reaction energy 13.6 ± 0.7 kcal/mol; Ea = 39.7 ± 0.8 kcal/mol
→ C=C(O)N=C=CC=[N+](C)C: reaction energy 12.7 ± 0.7 kcal/mol; Ea = 76.6 ± 0.7 kcal/mol

* * *

**O[C@@H]1CC[C@@H]1C#CF**
→ O=CCCC=C=CF: reaction energy -23.9 ± 0.6 kcal/mol; Ea = 28.5 ± 0.6 kcal/mol
→ O=CCCCC#CF: reaction energy -11.8 ± 0.6 kcal/mol; Ea = 77.2 ± 0.6 kcal/mol
→ FC#CC1C=CC1.O: reaction energy 20.1 ± 0.6 kcal/mol; Ea = 78.6 ± 0.6 kcal/mol
→ CCC(C#CF)C=O: reaction energy -10.8 ± 0.6 kcal/mol; Ea = 79.9 ± 0.6 kcal/mol

* * *

**BOC(Cl)N(N)C=C**
→ [BH3-]O/C(Cl)=[N+](\N)C=C: reaction energy 28.1 ± 0.6 kcal/mol; Ea = 44.9 ± 0.6 kcal/mol
→ BOC(Cl)[N+](=N)[CH-]C: reaction energy 19.0 ± 0.6 kcal/mol; Ea = 80.3 ± 0.6 kcal/mol

* * *

**COc1ncc(C)nn1.N=NC1=CC1**
→ CO[C@@]12N=C[C@@](C)(N=N1)NN2C1=CC1: reaction energy 1.2 ± 1.0 kcal/mol; Ea = 24.1 ± 1.0 kcal/mol

* * *

**CCSC(=S)C(Cl)CO**
→ C=O.CCS/C(S)=C/Cl: reaction energy 29.7 ± 0.6 kcal/mol; Ea = 47.8 ± 0.6 kcal/mol
→ C=C.OCC(Cl)C(=S)S: reaction energy 31.1 ± 0.6 kcal/mol; Ea = 48.6 ± 0.6 kcal/mol
→ CCS[C@@]1(S)OC[C@@H]1Cl: reaction energy 19.9 ± 0.6 kcal/mol; Ea = 52.4 ± 0.7 kcal/mol
→ CCSC(=S)/C=C\O.Cl: reaction energy 2.1 ± 0.6 kcal/mol; Ea = 53.3 ± 0.7 kcal/mol
→ CCS/C(S)=C(\Cl)CO: reaction energy 12.7 ± 0.6 kcal/mol; Ea = 56.8 ± 0.6 kcal/mol
→ CCSC(=S)/C=C/O.Cl: reaction energy 10.2 ± 0.6 kcal/mol; Ea = 58.4 ± 0.6 kcal/mol
→ CCS.S=C1OCC1Cl: reaction energy 29.7 ± 0.6 kcal/mol; Ea = 67.1 ± 0.7 kcal/mol